Calculated reactions, lowest barriers found (gas phase, electronic energies; products apart; from a machine-learned potential)

{"reactant": "C=N/C=C(/Cl)C(=C)SCO", "reactions_kcal_mol": [{"product": "OCSC1=C(Cl)C=NCC1", "barrier": 22.0, "reaction_energy": -21.7, "error": 0.7, "type": "ring closure (ring of 6)"}, {"product": "C=N/C=C(/Cl)C(C)=S.C=O", "barrier": 40.0, "reaction_energy": 19.4, "error": 0.7, "type": "loss of formaldehyde"}, {"product": "C=C(SCO)C1(Cl)C=NC1", "barrier": 43.6, "reaction_energy": 10.8, "error": 0.7, "type": "ring closure (ring of 4)"}, {"product": "C=NC1CC(SCO)=C1Cl", "barrier": 44.3, "reaction_energy": 7.6, "error": 0.7, "type": "ring closure (ring of 4)"}, {"product": "OCS[C@]12CN=C[C@@]1(Cl)C2", "barrier": 47.0, "reaction_energy": -9.9, "error": 2.1}, {"product": "C=N/C=C(/Cl)C(=C)S.C=O", "barrier": 58.2, "reaction_energy": 22.3, "error": 0.7, "type": "loss of formaldehyde"}]}